Calculated start, saddle point and product (gas phase, electronic energies; ±1.7 kJ/mol)

COC(C)(OC)OCCO → C=C(OC)OC.OCCO

Start (Å)
C 2.4 0.1 -0.5
O 1.2 0.3 0.2
C 0.2 -0.5 0.1
C 0.4 -1.8 0.8
O -0.0 -0.7 -1.3
C -1.0 -1.6 -1.7
O -0.9 0.0 0.7
C -1.3 1.3 0.2
C -1.1 2.4 1.2
O 0.2 2.7 1.4
H 2.8 -1.0 -0.4
H 3.2 0.8 -0.2
H 2.2 0.2 -1.6
H -0.5 -2.5 0.8
H 1.2 -2.4 0.4
H 0.7 -1.6 1.9
H -1.2 -1.5 -2.7
H -2.0 -1.3 -1.2
H -0.8 -2.6 -1.4
H -0.8 1.5 -0.7
H -2.4 1.2 -0.1
H -1.5 2.1 2.2
H -1.6 3.3 0.9
H 0.8 1.9 1.2

Saddle point (Å), 230 kJ/mol above the start
C 2.5 0.7 -0.2
O 2.2 -0.4 0.6
C 1.2 -1.2 0.2
C 0.4 -1.9 1.1
O 1.1 -1.2 -1.1
C -0.1 -1.9 -1.6
O -0.7 0.3 0.5
C -1.7 1.0 -0.1
C -2.0 2.3 0.7
O -0.7 2.9 1.0
H 3.0 0.3 -1.1
H 3.2 1.3 0.4
H 1.6 1.2 -0.4
H -0.4 -1.0 1.1
H 0.0 -2.9 0.7
H 0.9 -2.0 2.1
H -0.1 -1.6 -2.7
H -1.0 -1.4 -1.1
H -0.1 -2.9 -1.5
H -1.4 1.3 -1.1
H -2.6 0.4 -0.1
H -2.5 2.1 1.6
H -2.6 3.0 0.1
H -0.2 2.1 1.2

Product (Å), 81 kJ/mol from the start
C 2.3 0.7 -0.4
O 2.2 -0.5 0.3
C 1.2 -1.3 -0.1
C 0.6 -2.2 0.7
O 0.8 -1.0 -1.4
C -0.3 -1.9 -1.9
O -1.0 0.4 1.8
C -1.6 0.8 0.6
C -1.7 2.3 0.7
O -0.4 2.9 0.9
H 2.6 0.6 -1.4
H 3.1 1.3 0.1
H 1.4 1.4 -0.4
H -0.5 -0.5 1.6
H -0.1 -2.9 0.4
H 1.0 -2.3 1.7
H -0.4 -1.5 -2.9
H -1.2 -1.7 -1.3
H 0.1 -2.9 -1.9
H -1.1 0.6 -0.3
H -2.7 0.4 0.5
H -2.3 2.6 1.6
H -2.1 2.8 -0.2
H 0.0 2.4 1.6

Changing bonds at start, saddle and product (Å; atoms numbered as listed): C3–O7 1.39, 2.44, 3.30; C4–H14 1.09, 1.23, 2.26; O7–H14 2.55, 1.45, 0.96